Calculated reaction energies (gas phase, electronic energies; relative to the pair in contact; products in contact; closed-shell steps only)

reaction, reaction energy (kJ/mol)
COC1CO1.[OH-] -> CO[C-]1CO1.O | 31 ± 1
COC1CO1.[OH-] -> COC1[CH-]O1.O | 46 ± 1
COC1CO1.[OH-] -> COC(O)C[O-] | -100 ± 1
COC1CO1.[OH-] -> CO.O=CC[O-] | -80 ± 1
CC#CC1CO1.[Cl-] -> CC#CC([O-])CCl | 51 ± 2
CC#CC1CO1.[Cl-] -> CC(Cl)=C=CC[O-] | 83 ± 2
C1CC(C2CO2)C1.[Br-] -> C=CC1CCC1.[O-]Br | 230 ± 2
C1CC(C2CO2)C1.[Br-] -> [CH2-]CC[C@@H](Br)[C@H]1CO1 | 294 ± 3
C1CC(C2CO2)C1.[Br-] -> [CH2-]C[C@@H](CBr)[C@H]1CO1 | 289 ± 3
C=C[O-].O=[N+]([O-])C1CO1 -> C=COCC=O.O=N[O-] | -131 ± 3
C=C[O-].O=[N+]([O-])C1CO1 -> O=CC[O-].O=NC1CO1 | -14 ± 3
C=C[O-].O=[N+]([O-])C1CO1 -> O=CCC1CO1.O=N[O-] | -108 ± 3
C=C[O-].O=[N+]([O-])C1CO1 -> C=CO.O=CC=[N+]([O-])[O-] | -200 ± 3
NC1CO1.[NH4+] -> N.[NH2+]=CCO | -42 ± 2
NC1CO1.[NH4+] -> N.[NH3+]C1CO1 | 6 ± 1
OCCC1CO1.[BH4-] -> B.CC([O-])CCO | -4 ± 2
OCCC1CO1.[BH4-] -> B.[O-]CCCCO | -4 ± 2
OCCC1CO1.[BH4-] -> C=C(O)CCO.[BH4-] | -88 ± 2
OCCC1CO1.[BH4-] -> CCC1CO1.[BH2-]=O.[H][H] | -62 ± 2